[R]COP(=O)(O)O: computed barriers for 8 substituents R (gas phase, no zero-point energy; products apart; closed-shell steps only; lowest routes found; machine-learned potential, ±3 kJ/mol)

R = dimethylamino: CN(C)COP(=O)(O)O → CN(C)C=O.O=[PH](O)O

| R | barrier (kJ/mol) | reaction energy (kJ/mol) |
|---|---|---|
| 2-furyl | 375 | +144 |
| isopropenyl | 399 | +144 |
| bromo | 375 | +135 |
| dimethylphosphino | 395 | +164 |
| methoxy | 348 | +89 |
| dimethylamino | 299 | +94 |
| cyclobutyl | 406 | +164 |
| H | 403 | +183 |